Easiest reactions found, calculated (electronic energies, gas phase; relative to the pair in contact; products in contact; closed-shell steps only)

product, reaction energy, barrier (kcal/mol)

From CC#CCC(=O)C=O.[Br-]
CC#C/C=C(\[O-])C(O)Br	+16.2 ± 0.7	36.8 ± 0.7  (addition)
CC1=[C-]CC(=O)C(Br)O1	+38.5 ± 0.8	39.0 ± 0.8


From CCC#C[O-].CO
C.CCC([O-])=C=O	+2.9 ± 0.4	71.8 ± 0.3
CCC=C=O.[CH2-]O	+52.3 ± 0.3	78.3 ± 0.3


From C#CC/C=C/C=O.C=[N+]([O-])[O-]
C#CCC(/C=C/[O-])C[N+](=O)[O-]	-11.2 ± 0.8	6.3 ± 0.8  (addition)
C#C/C=C\C=C/[O-].C=[N+]([O-])O	+1.9 ± 0.8	12.5 ± 0.8  (hydrogen transfer between molecules)
C#C/C=C\C=C/[O-].C[N+](=O)[O-]	-13.5 ± 0.8	14.5 ± 0.8  (hydrogen transfer between molecules)
C#CC/[C-]=C/C=O.C[N+](=O)[O-]	+26.1 ± 0.8	29.3 ± 0.8  (hydrogen transfer between molecules)
C=[N+]([O-])OC/C=C/C=O.[C-]#C	+45.0 ± 0.8	56.6 ± 0.8  (substitution at carbon)